Calculated reactions (gas phase, no zero-point energy; ±0.7 kcal/mol)

Reactions of CO[C@@H]1/C(=C/N)[C@@H](C)[C@@H]1O
1. C=O.C[C@@H]1C(CN)=C[C@H]1O; barrier 49.0 kcal/mol  (loss of formaldehyde)
2. CO[C@H]1[C@@H](O)[C@H](C)[C@@H]1C=N; barrier 68.5 kcal/mol  ([1,3] hydrogen shift)
3. C.CO[C@@H]1C(C=N)=C[C@@H]1O; barrier 74.3 kcal/mol  (loss of methane)
4. CC/C(=C\N)C(C=O)OC; barrier 81.1 kcal/mol